Isomers, calculated energies in kcal/mol (gas phase, no zero-point energy; best shapes found; ±0.6 kcal/mol)

C=C/C(N)=C\NCOC < C=CC(N)/C=N/COC < C=CC([NH3+])/[C-]=N/COC
0.0, 2.8, 70.5

C=C1N=C(OC#CC)SN1 < C=C1N=S=C(OC#CC)N1 < CC#COC(=S)/N=C1/CN1 < CC#COC(=S)N1CC1=N
0.0, 22.1, 23.6, 23.7

CCSC(C)OC=O < C[C@H]1O[C@@H](O)CCS1 < CC(O)SCCC=O
0.0, 1.3, 10.7

C=CS[C@@H]1S[SiH2][C@H](C)[C@]12CN2 < C[C@H]1SC(=S)[C@]2([C@@H](C)[SiH3])CN12 < C=CS/C(S)=C(/C=N)C(C)[SiH3] < C=CSC(=S)[C@]1([C@@H](C)[SiH3])CN1
0.0, 7.0, 21.3, 29.4

CC[C@]1(F)COC[C@H]1C < C=C(C)C(F)(CC)CO < C=C(C)C(O)(CC)CF < CCC1(F)COC1(C)C
0.0, 8.6, 10.8, 12.3

O=C(NCF)NOC(F)(F)F < O/C(=N/OC(F)(F)F)NCF < O/C(=N/CF)NOC(F)(F)F < [O-]/C(=N\OC(F)(F)F)[NH2+]CF
0.0, 7.9, 18.1, 30.7

CONC(=O)NC1CCC1 < CO/N=C(/O)NC1CCC1 < CO/N=C(\[O-])[NH2+]C1CCC1
0.0, 10.0, 29.1

NNC(=O)NCCl < N/N=C(/O)NCCl < NN/C(O)=N\CCl < N=C(NN)OCCl < N[NH2+]/C([O-])=N/CCl < N/N=C(\[O-])[NH2+]CCl
0.0, 12.2, 15.3, 22.7, 30.1, 34.9

CSNC(=O)NCCl < CSN/C(O)=N\CCl < CS[NH2+]/C([O-])=N/CCl
0.0, 13.9, 34.6

ClCC1=CCCN=C1Cl < ClCC1=C(Cl)N=CCC1 < ClCC1=C(Cl)NCC=C1 < ClC[C@H]1[C@@H]2CC=N[C@]12Cl < ClCC1=C(Cl)N2CC2C1 < C=C/C(CCl)=C(/Cl)N=C < ClCC1=CCC=[NH+][C-]1Cl
0.0, 1.8, 3.4, 13.0, 21.2, 21.3, 27.6